Isomers, calculated energies in kcal/mol (gas phase, no zero-point energy; best shapes found; ±0.6 kcal/mol)

O=C1CBC(CCl)=C1F < O=C=CB/C(=C/F)CCl < OC1=C(F)/C(=C/Cl)BC1 ≈ C=C=C(F)C(=O)CBCl < OC1=CBC(CCl)=C1F < OC1=C(F)C(CCl)=BC1
0.0, 4.7, 11.4, 11.4, 15.7, 53.6

CC(=O)C(N)CCl < NC(CCl)CC=O < N/C(=C/CO)CCl < N[C@H](CCl)[C@H]1CO1
0.0, 5.2, 14.0, 28.1

C#C/C=C/C(C)CCO < C#C/C=C/CCCCO < C#CCC(C)/C=C/CO < C=C1C[C@@H]2[C@@H](CCO)[C@H]12 < C#CC[C@H]1C[C@@H]1CCO
0.0, 1.8, 2.3, 3.0, 9.4

NCCOc1ccccc1 < N[C@H]1COC2=CCC=C[C@H]21 < C1=CCC2(C=C1)NCCO2 < C1=C[C@H]2NCCO[C@@H]2C=C1 < NCCOC1=CC=C=CC1
0.0, 15.9, 21.1, 23.3, 76.6